Calculated start, saddle point and product (gas phase, electronic energies; ±0.03 eV)

C/C=C1\C(=O)CCN1OC → C=O.CCC1=NCCC1=O (loss of formaldehyde)

Reactant (Å):
C -0.233 2.620 -1.199
C 0.236 1.630 -0.188
C 0.173 0.300 -0.299
C -0.279 -0.535 -1.454
O -0.849 -0.161 -2.454
C 0.147 -1.961 -1.142
C 1.107 -1.772 0.032
N 0.650 -0.567 0.750
O -0.567 -1.037 1.421
C -0.810 -0.188 2.522
H -0.697 2.138 -2.052
H -0.949 3.303 -0.740
H 0.607 3.227 -1.539
H 0.686 2.015 0.722
H -0.736 -2.525 -0.848
H 0.587 -2.429 -2.019
H 2.116 -1.553 -0.319
H 1.142 -2.602 0.729
H -1.689 -0.595 3.019
H 0.042 -0.186 3.201
H -1.023 0.833 2.197

Transition state (Å), 1.00 eV above it:
C -0.660 2.478 -0.616
C 0.208 1.523 0.137
C 0.537 0.242 -0.291
C -0.057 -0.523 -1.431
O -0.733 -0.082 -2.331
C 0.368 -1.964 -1.221
C 1.384 -1.865 -0.086
N 1.224 -0.543 0.536
O -0.333 -1.101 1.639
C -0.978 -0.030 2.063
H -1.378 1.960 -1.243
H -1.175 3.147 0.071
H -0.036 3.096 -1.265
H 0.847 1.923 0.916
H -0.513 -2.528 -0.918
H 0.752 -2.386 -2.146
H 2.412 -1.911 -0.449
H 1.259 -2.617 0.686
H -2.064 -0.081 1.919
H -0.686 0.346 3.050
H -0.722 0.872 1.317

Product (Å), at -1.43 eV:
C 0.210 2.716 -0.894
C -0.097 1.781 0.276
C 0.281 0.377 -0.048
C -0.547 -0.489 -0.955
O -1.613 -0.183 -1.435
C 0.214 -1.789 -1.088
C 1.396 -1.587 -0.139
N 1.322 -0.217 0.398
O -0.962 -2.289 1.895
C -1.369 -1.211 2.249
H -0.326 2.403 -1.789
H -0.089 3.735 -0.658
H 1.277 2.714 -1.111
H 0.446 2.090 1.167
H -0.428 -2.620 -0.807
H 0.514 -1.919 -2.128
H 2.364 -1.704 -0.621
H 1.363 -2.273 0.706
H -2.117 -0.658 1.659
H -1.011 -0.732 3.172
H -1.168 1.811 0.488

Changing bonds at start, saddle and product (Å; atoms numbered as listed): N8–O9 1.47, 1.99, 3.43; C10–H21 1.09, 1.20, 3.50; C2–H21 2.81, 1.64, 1.09


FC(=S)C(Br)=C1CC1 → C=C1CSC(F)=C1Br ([1,5] shift of a group)

Reactant (Å):
F 0.047 3.085 1.171
C -0.459 2.014 0.564
S -1.993 1.996 0.078
C 0.527 0.937 0.421
Br 2.310 1.280 0.962
C 0.217 -0.256 -0.065
C -0.806 -1.143 -0.597
C 0.644 -1.602 -0.420
H -1.166 -0.948 -1.598
H -1.551 -1.513 0.094
H 1.250 -1.718 -1.308
H 0.869 -2.288 0.385

Transition state (Å), 1.15 eV above it:
F -0.080 2.902 1.291
C -0.472 1.785 0.677
S -1.999 1.713 0.055
C 0.527 0.795 0.572
Br 2.238 1.037 1.312
C 0.289 -0.275 -0.251
C -1.000 -0.746 -0.608
C 0.940 -1.473 -0.558
H -1.220 -1.085 -1.610
H -1.726 -0.921 0.170
H 0.804 -1.928 -1.526
H 1.589 -1.957 0.160

Product (Å), at -1.19 eV:
F -0.168 2.841 1.252
C -0.304 1.675 0.649
S -1.788 1.392 -0.224
C 0.615 0.700 0.620
Br 2.284 0.847 1.439
C 0.210 -0.449 -0.170
C -1.257 -0.331 -0.531
C 0.986 -1.474 -0.532
H -1.445 -0.583 -1.570
H -1.857 -0.973 0.112
H 0.601 -2.272 -1.151
H 2.015 -1.527 -0.210

Changing bonds at start, saddle and product (Å; atoms numbered as listed): C7–C8 1.53, 2.07, 2.52; S3–C7 3.42, 2.73, 1.83


C[C@@]1(CON)C[C@@H]1O → CC(C)(C=O)CON

Reactant (Å):
C -0.417 0.549 1.751
C -0.445 0.119 0.307
C 0.825 0.342 -0.455
O 1.800 -0.538 0.094
N 3.042 -0.292 -0.581
C -1.251 -1.110 -0.052
C -1.738 0.258 -0.431
O -1.692 0.661 -1.770
H -0.202 1.616 1.832
H -1.375 0.358 2.234
H 0.352 0.002 2.295
H 0.689 0.138 -1.517
H 1.167 1.374 -0.343
H 3.710 -0.193 0.177
H 3.261 -1.178 -1.026
H -0.862 -1.720 -0.855
H -1.757 -1.643 0.740
H -2.565 0.671 0.134
H -2.371 0.178 -2.246

Transition state (Å), 3.01 eV above it:
C -0.440 0.468 1.745
C -0.485 0.218 0.259
C 0.800 0.453 -0.483
O 1.725 -0.533 -0.043
N 2.971 -0.289 -0.709
C -1.244 -1.066 -0.182
C -1.726 0.543 -0.462
O -1.841 0.778 -1.779
H -0.113 1.487 1.948
H -1.423 0.327 2.194
H 0.257 -0.219 2.222
H 0.639 0.384 -1.559
H 1.186 1.449 -0.253
H 3.646 -0.256 0.048
H 3.156 -1.153 -1.209
H -0.664 -1.619 -0.913
H -1.769 -1.636 0.569
H -2.579 0.754 0.190
H -1.926 -0.497 -1.299

Product (Å), at -0.82 eV:
C -0.304 0.413 1.639
C -0.615 0.143 0.164
C 0.606 0.375 -0.709
O 1.605 -0.543 -0.292
N 2.765 -0.328 -1.106
C -1.162 -1.277 -0.002
C -1.707 1.101 -0.250
O -1.620 1.929 -1.124
H 0.127 1.405 1.769
H -1.209 0.349 2.244
H 0.408 -0.323 2.007
H 0.365 0.216 -1.761
H 0.967 1.399 -0.598
H 3.496 -0.105 -0.438
H 2.986 -1.253 -1.462
H -0.433 -1.998 0.361
H -2.084 -1.403 0.567
H -2.647 0.990 0.327
H -1.372 -1.495 -1.050

Changing bonds at start, saddle and product (Å; atoms numbered as listed): C6–C7 1.50, 1.70, 2.45; O8–H19 0.96, 1.36, 3.43; C6–H19 2.78, 1.43, 1.09